Computed reactions, easiest found (gas phase, electronic energies; relative to separate molecules; ±0.9 kcal/mol)

CN1NC1=C=O.NC=C=C(F)Br

| product | barrier (kcal/mol) | reaction energy (kcal/mol) | kind |
|---|---|---|---|
| C[N+]12NC1=C([O-])/C(=C\N)C2(F)Br | 11.9 | -51.0 | [3+2] cycloaddition |
| CN1N/C1=C(/O)NC=C=C(F)Br | 22.3 | -24.1 | addition |